Computed reactions, easiest found (electronic energies, gas phase; reactants and products apart; closed-shell steps only)

C1CS1.C=[N+]=[N-]
→ C=NN=S1CC1: ΔE 18.6 ± 0.5 kcal/mol, activation energy 27.9 ± 0.5 kcal/mol  (addition)
→ C=C.C=NN=S: ΔE 26.0 ± 0.4 kcal/mol, activation energy 40.5 ± 0.5 kcal/mol
→ [N-]=[N+]1CCCS1: ΔE -17.9 ± 0.4 kcal/mol, activation energy 50.9 ± 2.0 kcal/mol
→ C=NNC1CS1: ΔE -17.6 ± 0.4 kcal/mol, activation energy 56.6 ± 0.4 kcal/mol  (addition)
→ C=NN=C.C=S: ΔE 8.4 ± 0.4 kcal/mol, activation energy 63.8 ± 0.4 kcal/mol

CCC1CS1.CNC
→ CCC(CS)N(C)C: ΔE -14.6 ± 0.6 kcal/mol, activation energy 42.8 ± 0.6 kcal/mol

C=CC1CS1.CNC
→ CN(C)CCC1CS1: ΔE -20.6 ± 0.6 kcal/mol, activation energy 42.7 ± 0.6 kcal/mol  (addition)
→ C[C@@H]([C@@H]1CS1)N(C)C: ΔE -19.9 ± 0.6 kcal/mol, activation energy 43.9 ± 0.6 kcal/mol  (addition)
→ C[C@@H]([C@H]1CS1)N(C)C: ΔE -20.7 ± 0.6 kcal/mol, activation energy 48.2 ± 0.6 kcal/mol  (addition)

CNC.O=C(O)CC1CS1
→ CC1CS1.CN(C)C(=O)O: ΔE -11.8 ± 0.7 kcal/mol, activation energy 66.2 ± 0.7 kcal/mol
→ CN(C)CC1CS1.O[C]O: ΔE 51.1 ± 0.7 kcal/mol, activation energy 96.2 ± 0.7 kcal/mol